Calculated reactions, lowest barriers found (electronic energies, gas phase; reactants and products apart)

**CCC(=N)P.Oc1cnsc1**

| product | barrier (kcal/mol) | reaction energy (kcal/mol) | kind |
|---|---|---|---|
| CC[C@@](N)(P)[C@H]1SN=CC1=O | 13.7 ± 0.8 | -11.2 ± 0.8 | addition |
| CCC(=N)P[C@@H]1SN=C[C@H]1O | 58.2 ± 2.1 | -5.2 ± 0.8 | addition |
| CCC=N.POc1cnsc1 | 70.2 ± 0.8 | -2.4 ± 0.8 |  |

---

**CCC1CCSCN1**

| product | barrier (kcal/mol) | reaction energy (kcal/mol) | kind |
|---|---|---|---|
| C=NC(CC)CCS | 51.1 ± 0.6 | 16.4 ± 0.6 |  |
| CCC(CC=S)NC | 70.3 ± 2.1 | 22.7 ± 0.6 |  |
| CC/C=C/CSCN | 75.3 ± 0.6 | 18.1 ± 0.6 |  |
| CCC(CC)NC=S | 79.7 ± 2.1 | -1.0 ± 0.6 |  |
| CC/C=N/CSCC | 103.4 ± 0.6 | 15.2 ± 0.6 |  |
| CC1CCSCNC1 | 120.4 ± 0.6 | 5.6 ± 0.6 |  |

---

**C[C@@H](Cl)[C@](C)(Cl)/C=C/O**

| product | barrier (kcal/mol) | reaction energy (kcal/mol) | kind |
|---|---|---|---|
| C/C(=C/C=O)C(C)Cl.Cl | 44.3 ± 0.6 | 8.8 ± 0.6 | loss of hydrogen chloride |
| C=CC(C)(Cl)/C=C/O.Cl | 59.9 ± 0.6 | 21.2 ± 0.6 | loss of hydrogen chloride |
| C[C@@H](Cl)[C@](C)(Cl)CC=O | 63.2 ± 0.6 | -6.7 ± 0.6 | [1,3] hydrogen shift |
| C/C(Cl)=C/CO.C=CCl | 65.2 ± 0.6 | 30.9 ± 0.6 |  |
| C#C[C@@](C)(Cl)[C@@H](C)Cl.O | 81.2 ± 0.6 | 31.0 ± 0.6 | loss of water |

---

**C[C@@H](N)[C@H](N)F**

| product | barrier (kcal/mol) | reaction energy (kcal/mol) | kind |
|---|---|---|---|
| C/C(N)=C/N.F | 45.2 ± 0.4 | 16.0 ± 0.4 | loss of hydrogen fluoride |
| CC(N)C=N.F | 47.3 ± 0.4 | 18.4 ± 0.4 | loss of hydrogen fluoride |
| C=CC(N)F.N | 76.5 ± 0.4 | 20.5 ± 0.4 | loss of ammonia |

---

**C=C=NC1=CCC1P**

| product | barrier (kcal/mol) | reaction energy (kcal/mol) | kind |
|---|---|---|---|
| C=CN=C=CCC=P | 34.8 ± 0.6 | -3.4 ± 0.6 |  |
| C=C=N/C(C=C)=C\P | 35.1 ± 0.6 | -8.3 ± 0.6 | ring opening |
| C=C=N/C(C=C)=C/P | 39.9 ± 0.6 | -8.2 ± 0.6 | ring opening |

---

**C=CC(C)(C=C)C=C=O**

| product | barrier (kcal/mol) | reaction energy (kcal/mol) | kind |
|---|---|---|---|
| C=C[C@]1(C)[C@@H]2C(=O)C[C@@H]21 | 28.0 ± 0.4 | 0.8 ± 0.4 |  |
| C#COC/C=C(/C)C=C | 56.9 ± 0.4 | 34.9 ± 0.4 | [3,3] sigmatropic shift |
| C[C@@]1(C=C=O)[C@@H]2CC[C@@H]21 | 62.5 ± 2.0 | 8.5 ± 0.4 |  |
| C#C.C=C/C(C)=C\C=O | 75.8 ± 0.4 | 31.4 ± 0.4 | loss of acetylene |
| CC1(C=C=O)C=CCC1 | 102.9 ± 0.4 | -20.0 ± 0.4 |  |

---

**CC12CC(=O)N1C2=N**

| product | barrier (kcal/mol) | reaction energy (kcal/mol) | kind |
|---|---|---|---|
| C=C(C)C(=N)N=C=O | 6.4 ± 0.6 | -41.2 ± 0.6 |  |
| CC1(C#N)CC(=O)N1 | 44.7 ± 0.6 | -41.8 ± 0.6 |  |
| C=C1CC(=O)NC1=N | 46.3 ± 0.6 | -56.0 ± 0.6 |  |

---

**CC1(F)CCCS1**

| product | barrier (kcal/mol) | reaction energy (kcal/mol) | kind |
|---|---|---|---|
| CC1=CCCS1.F | 51.3 ± 0.5 | 14.2 ± 0.5 | loss of hydrogen fluoride |
| C=C1CCCS1.F | 51.8 ± 0.5 | 16.0 ± 0.5 | loss of hydrogen fluoride |
| C=C(F)CCCS | 72.1 ± 0.5 | 22.6 ± 0.5 |  |
| C/C(F)=C/CCS | 77.8 ± 2.1 | 20.1 ± 0.5 |  |
| CC(=S)CCCF | 83.6 ± 0.5 | 18.5 ± 0.5 |  |

---

**C1SC2=C1[SiH2]2.O=C(P)C1=NC1=S**

| product | barrier (kcal/mol) | reaction energy (kcal/mol) | kind |
|---|---|---|---|
| O=C(P)/C(N=C=S)=C1\SCC1=[SiH2] | 1.4 ± 0.9 | -96.5 ± 0.9 |  |
| P/C(O[SiH]1C2=C1SC2)=C1/NC1=S | 20.6 ± 0.8 | -50.6 ± 0.9 | addition |

---

**CC(/C=C/N=S)CCO**

| product | barrier (kcal/mol) | reaction energy (kcal/mol) | kind |
|---|---|---|---|
| C[C@@H]1[C@@H](/C=N\S)[C@H]1CO | 36.1 ± 2.1 | -10.0 ± 2.1 |  |
| OCC[C@@H]1C[C@H]1/C=N\S | 42.0 ± 2.1 | -8.9 ± 2.1 |  |
| C[C@@H]1CC=NS[C@@H](O)C1 | 45.2 ± 2.1 | -31.1 ± 2.1 |  |
| C[C@@H](CCO)[C@H]1[C@H]2SN12 | 46.9 ± 2.1 | 14.2 ± 2.1 |  |
| CC(C=C=NS)CCO | 53.5 ± 2.1 | -3.4 ± 2.1 | [1,3] hydrogen shift |
| C/C(=C\C=N\S)CCO | 54.5 ± 2.1 | -17.4 ± 2.1 | [1,5] hydrogen shift |
| C/C=C/CN=S.C=CO | 59.0 ± 2.1 | 27.4 ± 2.1 |  |
| CC(/C=C/S#N)CCO | 69.8 ± 2.1 | 16.8 ± 2.1 | [1,2] shift of a group |

---

**CC1BCC=C1.NCCC(=O)Cl**

| product | barrier (kcal/mol) | reaction energy (kcal/mol) | kind |
|---|---|---|---|
| C/C=C/[C@@H]1CBO[C@]1(Cl)CCN | 11.1 ± 0.8 | -42.5 ± 0.8 |  |
| C[C@@H]1BC[C@H](NCCC(=O)Cl)C1 | 67.3 ± 0.8 | -17.8 ± 0.8 | addition |

---

**O=C(F)/N=C1/C[C@@H]2OP[C@H]12**

| product | barrier (kcal/mol) | reaction energy (kcal/mol) | kind |
|---|---|---|---|
| O=CC/C(C=P)=N/C(=O)F | 27.2 ± 0.7 | -2.3 ± 0.7 |  |
| F/C1=N/C2=CC(C2)OPO1 | 28.8 ± 0.8 | 7.1 ± 0.7 | [1,5] shift of a group |
| O=C(F)/N=C1\C=CC1.O=P | 41.5 ± 0.7 | 22.0 ± 0.7 | retro-[2+2] cycloaddition |
| O=C(F)/N=C1/C=CC1PO | 53.1 ± 0.7 | -5.7 ± 0.7 |  |
| O=C(F)/N=C\[C@@]12C[C@@H]1OP2 | 79.7 ± 0.7 | 10.5 ± 0.7 |  |